Computed reactions, easiest found (electronic energies, gas phase; products apart)

Reactant: C/C=C1/CC=C(C[SiH3])[C@H]2S[C@@H]12
Product: C/C=C1/C=CC(C[SiH3])=CC1S
Barrier: 39.7 ± 0.8 kcal/mol
Reaction energy: -2.1 ± 0.8 kcal/mol

Reactant: C/C=C1/CC=C(C[SiH3])[C@H]2S[C@@H]12
Product: C/C=C1/CC=C(C[SiH3])C(=S)C1
Barrier: 50.1 ± 0.8 kcal/mol
Reaction energy: -3.6 ± 0.8 kcal/mol

Reactant: COC1(/C(C)=C/O)CC=N1
Product: C=C/N=C(OC)\C(C)=C\O
Barrier: 31.1 ± 0.7 kcal/mol
Reaction energy: -15.2 ± 0.7 kcal/mol

Reactant: COC1(/C(C)=C/O)CC=N1
Product: C=C/N=C(OC)/C(C)=C/O
Barrier: 36.4 ± 0.7 kcal/mol
Reaction energy: -11.7 ± 0.7 kcal/mol

Reactant: COC1(/C(C)=C/O)CC=N1
Product: C/C(=C\O)C1=NCC1.C=O
Barrier: 48.4 ± 0.7 kcal/mol
Reaction energy: 7.9 ± 0.7 kcal/mol

Reactant: COC1(/C(C)=C/O)CC=N1
Product: C/C(CO)=C1/CC=N1.C=O
Barrier: 55.9 ± 0.7 kcal/mol
Reaction energy: 18.4 ± 0.7 kcal/mol

Reactant: COC1(/C(C)=C/O)CC=N1
Product: CO[C@]12C=CN1[C@@H](O)[C@@H]2C
Barrier: 69.7 ± 0.7 kcal/mol
Reaction energy: 19.7 ± 0.7 kcal/mol

Reactant: COC1(/C(C)=C/O)CC=N1
Product: CC#CO.COC1=NCC1
Barrier: 80.7 ± 0.8 kcal/mol
Reaction energy: 38.3 ± 0.7 kcal/mol

Reactant: CC#C/C=C\CNC
Product: CC=C=C/C=C\NC
Barrier: 51.9 ± 0.6 kcal/mol
Reaction energy: -4.8 ± 0.6 kcal/mol

Reactant: CC#C/C=C\CNC
Product: CC1=C=CCCN1C
Barrier: 67.2 ± 0.6 kcal/mol
Reaction energy: 6.8 ± 0.6 kcal/mol

Reactant: CC#C/C=C\CNC
Product: CC=C=CC1CN1C
Barrier: 68.0 ± 0.6 kcal/mol
Reaction energy: 12.4 ± 0.6 kcal/mol

Reactant: CC#C/C=C\CNC
Product: C/C=C1/C=CCN1C
Barrier: 82.8 ± 2.1 kcal/mol
Reaction energy: -28.0 ± 0.6 kcal/mol